Isomers, calculated energies in kJ/mol (electronic energies, gas phase; best shapes found; ±3 kJ/mol)

N#Cc1ccc2c(c1)NN=CC2  0
N#Cc1ccc(/C=C/N=N)cc1  96
N#Cc1ccc(CC=[N+]=[N-])cc1  97
N#CC1=C[C@@H]2N3N=CC[C@@]23C=C1  202

---

CN(C)/N=C/C1CCO1  0
CN(C)N=C=CCCO  0
CN(C)N/C=C1\CCO1  35

---

CCC(=C=S)[SiH2]O  0
C[C@@H]1[C@@H]2S[C@]12[SiH2]O  93
C[C@@H]1[C@H]2S[C@@]12[SiH2]O  94
CC1C(S)=C1[SiH2]O  120

---

O[C@]12COC[C@H]1NCS2  0
C/N=C/COCC(=O)S  58
C=N[C@@H]1COC[C@]1(O)S  63
C/N=C/COCC(O)=S  70